Easiest reactions found, calculated (gas phase, no zero-point energy; products apart; closed-shell steps only)

# CC(=O)NCC(O)Br

| product | barrier (kcal/mol) | reaction energy (kcal/mol) | kind |
|---|---|---|---|
| Br.CC(=O)NCC=O | 35.2 ± 0.6 | +16.3 ± 0.6 | loss of hydrogen bromide |
| C/C(O)=N\CC(O)Br | 48.9 ± 0.6 | +14.1 ± 0.6 | [1,3] hydrogen shift |
| C=C(O)NCC(O)Br | 70.6 ± 0.6 | +29.4 ± 0.6 | [1,3] hydrogen shift |
| C=C(O)Br.CC(=N)O | 73.9 ± 0.6 | +36.2 ± 0.6 |  |
| C[C@]1(O)NC[C@]1(O)Br | 81.5 ± 0.6 | +29.6 ± 0.6 |  |


# CC(Br)CC(F)F

| product | barrier (kcal/mol) | reaction energy (kcal/mol) | kind |
|---|---|---|---|
| Br.C=CCC(F)F | 54.6 ± 0.5 | +21.9 ± 0.5 | loss of hydrogen bromide |
| Br.C/C=C\C(F)F | 56.2 ± 0.5 | +23.1 ± 0.5 | loss of hydrogen bromide |
| FC(F)CCCBr | 69.6 ± 0.5 | +0.5 ± 0.5 |  |
| CCC(Br)C(F)F | 73.0 ± 0.5 | +1.6 ± 0.5 |  |
| C[C@H](Br)[C@H](F)CF | 103.9 ± 0.5 | +8.7 ± 0.5 |  |
| C=CF.CC(F)Br | 115.2 ± 2.1 | +33.1 ± 0.5 |  |


# CC(C)(C)C(Br)CF

| product | barrier (kcal/mol) | reaction energy (kcal/mol) | kind |
|---|---|---|---|
| CC(C)(C)C(F)CBr | 52.7 ± 0.6 | -2.2 ± 0.6 |  |
| Br.CC(C)(C)/C=C/F | 56.5 ± 0.6 | +19.9 ± 0.6 | loss of hydrogen bromide |
| CC(CF)C(C)(C)Br | 58.8 ± 0.6 | -1.9 ± 0.6 |  |
| C=C(Br)C(C)(C)C.F | 64.8 ± 0.6 | +11.1 ± 0.6 | loss of hydrogen fluoride |
| CC1(C)CCC1Br.F | 90.2 ± 0.6 | +12.1 ± 0.6 | loss of hydrogen fluoride |
| C=CBr.CC(C)(C)F | 101.0 ± 0.6 | +19.2 ± 0.6 |  |


# COCC(Br)COC(C)=O

| product | barrier (kcal/mol) | reaction energy (kcal/mol) | kind |
|---|---|---|---|
| C=C(Br)COC.CC(=O)O | 54.3 ± 0.7 | +15.7 ± 0.7 | loss of acetic acid |
| Br.COC/C=C/OC(C)=O | 59.3 ± 0.7 | +21.5 ± 0.7 | loss of hydrogen bromide |
| Br.CO/C=C/COC(C)=O | 59.9 ± 0.7 | +16.4 ± 0.7 | loss of hydrogen bromide |
| COC(Br)CCOC(C)=O | 63.5 ± 0.7 | -4.3 ± 0.7 |  |
| C=C(Br)COC(C)=O.CO | 70.0 ± 0.7 | +18.0 ± 0.7 | loss of methanol |
| C=C(O)OCC(Br)COC | 75.6 ± 0.7 | +26.8 ± 0.7 | [1,3] hydrogen shift |
| C=C=O.COCC(Br)CO | 77.0 ± 0.7 | +38.0 ± 0.7 | loss of ketene |
| COCC(Br)C=O.C[C]O | 103.5 ± 0.7 | +82.9 ± 0.7 |  |


# CC(C)C(Br)CCl

| product | barrier (kcal/mol) | reaction energy (kcal/mol) | kind |
|---|---|---|---|
| Br.CC(C)=CCCl | 53.4 ± 0.5 | +20.4 ± 0.5 | loss of hydrogen bromide |
| Br.CC(C)/C=C\Cl | 59.2 ± 0.5 | +22.1 ± 0.6 | loss of hydrogen bromide |
| C=C(Br)C(C)C.Cl | 65.3 ± 0.5 | +19.0 ± 0.5 | loss of hydrogen chloride |
| CC(C)CC(Cl)Br | 86.2 ± 0.5 | +3.7 ± 0.5 |  |
| C=CC.ClCCBr | 108.6 ± 0.5 | +27.0 ± 0.5 | loss of propene |


# CC(=O)OCC(Br)c1ccncc1

| product | barrier (kcal/mol) | reaction energy (kcal/mol) | kind |
|---|---|---|---|
| C=C(Br)c1ccncc1.CC(=O)O | 55.1 ± 0.9 | +14.4 ± 0.9 | loss of acetic acid |
| Br.CC(=O)O/C=C/c1ccncc1 | 56.5 ± 2.2 | +21.1 ± 0.9 | loss of hydrogen bromide |
| C=C(O)OCC(Br)c1ccncc1 | 75.2 ± 0.9 | +29.3 ± 0.9 | [1,3] hydrogen shift |


# CC#CC[C@H](Br)[C@H]1CO1

| product | barrier (kcal/mol) | reaction energy (kcal/mol) | kind |
|---|---|---|---|
| CC#CCC(Br)C(C)=O | 61.1 ± 2.1 | -27.1 ± 0.6 |  |
| CC#CC/C(Br)=C/CO | 66.3 ± 0.6 | -9.5 ± 0.6 |  |
| Br/C=C1\CO1.C=C=CC | 75.8 ± 0.7 | +39.3 ± 0.6 |  |


# C#CC(Br)CF

| product | barrier (kcal/mol) | reaction energy (kcal/mol) | kind |
|---|---|---|---|
| FCC=C=CBr | 53.9 ± 2.0 | -0.3 ± 0.4 | [1,3] shift of a group |
| C#CC(F)CBr | 57.3 ± 0.4 | -0.3 ± 0.4 |  |
| Br.C#C/C=C/F | 58.0 ± 2.0 | +15.5 ± 0.5 | loss of hydrogen bromide |
| C#CC(=C)Br.F | 65.0 ± 0.4 | +10.2 ± 0.4 | loss of hydrogen fluoride |
| F/C=C1\CC1Br | 78.0 ± 0.4 | +4.3 ± 0.4 |  |


# C=CC(C)Br

| product | barrier (kcal/mol) | reaction energy (kcal/mol) | kind |
|---|---|---|---|
| C/C=C/CBr | 43.6 ± 2.0 | -0.3 ± 0.3 | [1,3] shift of a group |
| Br.C=CC=C | 49.5 ± 0.4 | +19.2 ± 0.4 | loss of hydrogen bromide |
| C[C@H]1C[C@@H]1Br | 55.8 ± 2.0 | +8.6 ± 0.3 |  |
| C=CCCBr | 68.5 ± 0.4 | +2.1 ± 0.3 |  |


# OB(O)C(Br)CCCl

| product | barrier (kcal/mol) | reaction energy (kcal/mol) | kind |
|---|---|---|---|
| Br.OB(O)/C=C/CCl | 55.0 ± 0.6 | +21.6 ± 0.6 | loss of hydrogen bromide |
| OB(Br)C(O)CCCl | 59.6 ± 0.6 | +22.9 ± 0.6 |  |
| C=CC(Br)B(O)O.Cl | 65.5 ± 0.6 | +20.4 ± 0.6 | loss of hydrogen chloride |
| ClC/C=C/Br.OBO | 75.8 ± 0.6 | +38.9 ± 0.6 |  |
| OB(O)C(CCl)CBr | 76.7 ± 0.6 | +4.2 ± 0.6 |  |
| C=C.OB(O)C(Cl)Br | 99.7 ± 2.1 | +33.5 ± 0.6 | loss of ethylene |


# CCC(Br)Cc1ccc(Cl)cc1

| product | barrier (kcal/mol) | reaction energy (kcal/mol) | kind |
|---|---|---|---|
| Br.C/C=C\Cc1ccc(Cl)cc1 | 53.5 ± 0.9 | +23.1 ± 0.9 | loss of hydrogen bromide |
| C/C=C\Br.C=C1C=CC(Cl)=CC1 | 78.0 ± 0.9 | +57.9 ± 0.8 |  |
| C[C@H]1[C@H]2C=C(Cl)CC=C2C[C@H]1Br | 100.5 ± 0.9 | +18.4 ± 0.9 |  |


# FC(F)(F)OCC(Br)OC(F)(F)F

| product | barrier (kcal/mol) | reaction energy (kcal/mol) | kind |
|---|---|---|---|
| FC(F)(F)OC(CBr)OC(F)(F)F | 54.1 ± 0.9 | -3.4 ± 0.9 |  |
| Br.FC(F)(F)O/C=C\OC(F)(F)F | 58.8 ± 0.9 | +21.7 ± 0.9 | loss of hydrogen bromide |
| Br.FC(F)(F)O/C=C/OC(F)(F)F | 60.2 ± 0.9 | +23.2 ± 0.9 | loss of hydrogen bromide |
| C=C(Br)OC(F)(F)F.OC(F)(F)F | 75.0 ± 0.9 | +17.3 ± 0.9 |  |
| FCC(Br)OC(F)(F)F.O=C(F)F | 79.0 ± 0.9 | +11.2 ± 0.9 |  |
| FC(F)(F)Br.O=CCOC(F)(F)F | 93.1 ± 0.9 | +23.5 ± 0.9 |  |